Calculated reaction energies (electronic energies, gas phase; products apart; machine-learned potential, ±0.3 kcal/mol)

product, reaction energy (kcal/mol)

# C#CCPO
C=C=C.O=P	28.2
O[PH]12C=C1C2	35.3
C=C1CP1O	-4.7
C#CCP=O.[H][H]	29.7  (loss of hydrogen)